Calculated reactions, lowest barriers found (gas phase, no zero-point energy; reactants and products apart; from a machine-learned potential, ±0.6 kcal/mol)

**CC1=C(F)N2CC12N**
- CC1=C(N)CN=C1F: activation energy 5 kcal/mol, reaction energy -60 kcal/mol
- C[C@]12C[C@@]1(N)N=C2F: activation energy 21 kcal/mol, reaction energy -12 kcal/mol

---

**FC(=S)OC1CNC=N1**
- O=C(F)SC1N=CCN1: activation energy 15 kcal/mol, reaction energy -7 kcal/mol
- C1=NC=NC1.OC(F)=S: activation energy 29 kcal/mol, reaction energy 13 kcal/mol
- C/C(=N\C=N)OC(F)=S: activation energy 84 kcal/mol, reaction energy 12 kcal/mol

---

**C=C=C/C(OC)=C(\N)O**
- C=C/C=C(/OC)C(=N)O: activation energy 28 kcal/mol, reaction energy -19 kcal/mol

---

**C=C=C(C)CC.CC(Cl)=C=O**
- C=C1[C@](C)(Cl)C(=O)[C@]1(C)CC: activation energy 21 kcal/mol, reaction energy -45 kcal/mol
- C=C(CC)C(=C)C(C)(Cl)C=O: activation energy 44 kcal/mol, reaction energy -39 kcal/mol
- C#C[C@](C)(CC)[C@@](C)(Cl)C=O: activation energy 48 kcal/mol, reaction energy -25 kcal/mol